Calculated reactions, lowest barriers found (electronic energies, gas phase; relative to separate molecules; ±9 kJ/mol)

Start: C=C(C=O)CCl.O=NPSCO
* O=CC(CCl)CP(N=O)SCO, barrier 132 kJ/mol, ΔE -100 kJ/mol
* C=C(CCl)C(O)OCSPN=O, barrier 155 kJ/mol, ΔE -49 kJ/mol